Loss of methane, calculated (gas phase, no zero-point energy; closed-shell steps only; from a machine-learned potential)

(barrier; eV)
CC(CO)=C1C=CC(=[NH2+])C=C1 → C.[NH2+]=C1C=CC(=CC=O)C=C1: 5.26 ± 0.03
CS/C=C(\N)O → C.N=C(O)C=S: 2.78 ± 0.02
C[S+]=C=C(N)[O-] → C.N=C([O-])C#[S+]: 2.61 ± 0.02
C[C@H](PS)[C@]1(CS)CS1 → C.SCC1(/C=P/S)CS1: 3.74 ± 0.09
CO/C=C(/C)[O-] → C.COC#C[O-]: 3.35 ± 0.01
CC1N=C(NP)[BH2-][OH+]1 → C.P/[NH+]=C1/[BH2-]OC=N1: 2.93 ± 0.02
C[C@H](O)[C@@](C)(F)C(=S)CN → C.CC(F)(C=O)C(=S)CN: 4.03 ± 0.09
CC/C=C(/[O-])CC=O → C.C=CC(=O)/C=C\[O-]: 2.60 ± 0.01
CCCNC(C)(C)[SiH3] → C.CCC/N=C(\C)[SiH3]: 3.34 ± 0.09